Loss of hydrogen cyanide: 6 computed examples (gas phase, no zero-point energy; products apart; closed-shell steps only)

barrier, reaction energy in kcal/mol
N=CC1C(=O)C1=S | C#N.O=C1C=C1S | 29 ± 1 | -5 ± 1
N=CC1C(=O)C1=S | C#N.OC1=CC1=S | 32 ± 1 | 0 ± 1
CN/N=C/C(C)C=N | C#N.C/C=C/NNC | 39 ± 1 | 19 ± 1
C=NC1C(C)=C1N | C#N.CC1=CC1N | 52 ± 1 | 11 ± 1
C=NN(C)C(C)C(=O)CC | C#N.CCC(=O)C(C)NC | 58 ± 1 | -10 ± 1
CCCC/C(C=N)=N\C | C#N.CCCC/C=N\C | 102 ± 2 | 16 ± 1